Computed reactions, easiest found (gas phase, electronic energies; ±0.5 kcal/mol)

product, reaction energy, barrier (kcal/mol)

From C=CC1CC=C1OC
C=C/C=C(/C=C)OC	-9	32  (ring opening)
C=C/C=C(\C=C)OC	-11	35  (ring opening)
COC1=C[C@@H]2CC[C@H]12	5	76